[3,3] sigmatropic shift: 12 computed examples (gas phase, no zero-point energy; closed-shell steps only)

barrier in kJ/mol
N=CON=C=S → N#CSNC=O: 91 ± 2
C#COC1(C#C)CN1 → O=C=CC=C=C1CN1: 101 ± 2
C=NC(F)(C=N)C(C)(C)N=O → CC(C)=NOC/N=C(\F)C=N: 115 ± 3
O=CCOC#CO → C=COC(O)=C=O: 118 ± 1
C=CCC(N=C)OC → C=CCC/N=C\OC: 123 ± 2
C=NC(COC)N/C=C\C → COC/C=N/CC(C)C=N: 136 ± 3
C=C[C@@H](C)[C@H](Br)N=C → C/C=C/CC/N=C/Br: 142 ± 2
C=C(C)N(CC)O/C=N/C → CC/N=C(\C)CN(C)C=O: 169 ± 3
C=CC(S)(CC)N(O)C(C)=N → CC/C(S)=C/CN/C(C)=N/O: 177 ± 3
C=C(C=N)OC(C)C=O → C/C=C/OCC(=O)C=N: 197 ± 3
C=NC(COC)N/C=C\C → COC/C=N\CC(C)C=N: 234 ± 9
C/C=C(/C/C(Cl)=C/F)C(=O)Cl → C=C(Cl)C(F)OC(Cl)=C=CC: 282 ± 3